Lowest calculated barriers found (gas phase, electronic energies; products apart)

# CC[SiH2]/C(C)=C\O

| product | reaction energy (kcal/mol) | barrier (kcal/mol) |
|---|---|---|
| CC.CC(=[SiH2])C=O | 35.9 ± 0.5 | 50.2 ± 0.5 |
| CC[Si@@H]1[C@@H](C)[C@@H]1O | 20.1 ± 0.5 | 72.1 ± 2.1 |

* * *

# CNC(N)(N=O)NC

| product | reaction energy (kcal/mol) | barrier (kcal/mol) |
|---|---|---|
| CNC(=N)N(O)NC | -2.7 ± 0.6 | 33.3 ± 0.6 |
| C/N=C(/N)NC.N=O | 18.5 ± 2.1 | 39.2 ± 2.3 |
| CNC(=N)NC.N=O | 11.4 ± 2.1 | 43.1 ± 2.2 |
| CNC1(N)N(C)N1O | 16.2 ± 0.6 | 53.9 ± 0.6 |
| CN=O.CNC(=N)N | 1.4 ± 0.6 | 65.9 ± 0.6 |